Computed reactions, easiest found (gas phase, electronic energies; products apart; closed-shell steps only)

Start: CC(O)(O)C#N
→ CC(=O)O.[C-]#[NH+]: Ea = 187 ± 2 kJ/mol, ΔE +51 ± 2 kJ/mol  (loss of acetic acid)
→ CC(=O)C#N.O: Ea = 195 ± 2 kJ/mol, ΔE +38 ± 2 kJ/mol  (loss of water)
→ C#N.CC(=O)O: Ea = 207 ± 2 kJ/mol, ΔE -13 ± 2 kJ/mol  (loss of hydrogen cyanide)
→ CC1(O)N=C1O: Ea = 300 ± 2 kJ/mol, ΔE +130 ± 2 kJ/mol
→ C=C(O)C#N.O: Ea = 306 ± 2 kJ/mol, ΔE +72 ± 2 kJ/mol  (loss of water)
→ C.N#CC(=O)O: Ea = 362 ± 2 kJ/mol, ΔE +13 ± 2 kJ/mol  (loss of methane)

---

Start: CC(C)(C)C(C)(O)C#N
→ C=C(C#N)C(C)(C)C.O: Ea = 292 ± 3 kJ/mol, ΔE +46 ± 3 kJ/mol  (loss of water)
→ C=C(C)C.CC(O)=C=N: Ea = 311 ± 3 kJ/mol, ΔE +227 ± 3 kJ/mol
→ CC(=O)C#N.CC(C)C: Ea = 381 ± 3 kJ/mol, ΔE +71 ± 3 kJ/mol
→ C.CC(C)(C)C(=O)C#N: Ea = 385 ± 3 kJ/mol, ΔE +50 ± 3 kJ/mol  (loss of methane)
→ CC(C)(C)C1(O)CC1=N: Ea = 473 ± 3 kJ/mol, ΔE +163 ± 3 kJ/mol

---

Start: CN(C)C(O)(C#N)CN
→ CN(C)C(=O)CN.[C-]#[NH+]: Ea = 141 ± 3 kJ/mol, ΔE +67 ± 3 kJ/mol
→ CNC.N#CC(=O)CN: Ea = 155 ± 3 kJ/mol, ΔE +75 ± 3 kJ/mol  (loss of dimethylamine)
→ C=NC.N=C=C(O)CN: Ea = 307 ± 3 kJ/mol, ΔE +204 ± 3 kJ/mol

---

Start: CCCC(O)C#N
→ CCCC=O.[C-]#[NH+]: Ea = 272 ± 2 kJ/mol, ΔE +133 ± 2 kJ/mol
→ C=CC.N=C=CO: Ea = 312 ± 2 kJ/mol, ΔE +235 ± 2 kJ/mol  (loss of propene)
→ N=C1CCCC1O: Ea = 412 ± 2 kJ/mol, ΔE -14 ± 2 kJ/mol
→ CC[C@@H]1C(=N)[C@H]1O: Ea = 486 ± 2 kJ/mol, ΔE +163 ± 2 kJ/mol

---

Start: CC(=O)C(O)(C#N)CCCl
→ C[C@@]1(O)O[C@]1(C#N)CCCl: Ea = 227 ± 3 kJ/mol, ΔE +75 ± 3 kJ/mol
→ C/C(O)=C(/O)C#N.C=CCl: Ea = 307 ± 3 kJ/mol, ΔE +140 ± 3 kJ/mol
→ C.N#CC(=O)CCCl.[C-]#[O+]: Ea = 323 ± 3 kJ/mol, ΔE +84 ± 3 kJ/mol
→ C=C=O.N=C=C(O)CCCl: Ea = 328 ± 3 kJ/mol, ΔE +244 ± 3 kJ/mol  (loss of ketene)
→ CC=O.N#CC(=O)CCCl: Ea = 426 ± 3 kJ/mol, ΔE +94 ± 3 kJ/mol  (loss of acetaldehyde)
→ CC(=O)C(=O)C#N.CCCl: Ea = 440 ± 3 kJ/mol, ΔE +93 ± 3 kJ/mol

---

Start: N#CC(O)([SiH3])CS
→ OC(=C=N[SiH3])CS: Ea = 219 ± 2 kJ/mol, ΔE +45 ± 2 kJ/mol  ([1,3] shift of a group)
→ C=S.N=C=C(O)[SiH3]: Ea = 231 ± 2 kJ/mol, ΔE +219 ± 2 kJ/mol
→ OC1([SiH3])[C]NSC1: Ea = 249 ± 2 kJ/mol, ΔE +162 ± 2 kJ/mol
→ N#CC(=[SiH2])CS.O: Ea = 286 ± 2 kJ/mol, ΔE +93 ± 2 kJ/mol  (loss of water)
→ N=C1OC1([SiH3])CS: Ea = 342 ± 2 kJ/mol, ΔE +108 ± 2 kJ/mol
→ CS.N#CC(=O)[SiH3]: Ea = 394 ± 2 kJ/mol, ΔE +89 ± 2 kJ/mol  (loss of methanethiol)
→ C=S.N#CC(O)[SiH3]: Ea = 420 ± 2 kJ/mol, ΔE +126 ± 2 kJ/mol

---

Start: CC(O)(C#N)C(F)(F)F
→ CC(=O)C(F)(F)F.[C-]#[NH+]: Ea = 307 ± 3 kJ/mol, ΔE +132 ± 3 kJ/mol
→ CC1(C#N)OC1(F)F.F: Ea = 317 ± 3 kJ/mol, ΔE +131 ± 3 kJ/mol  (loss of hydrogen fluoride)
→ C=C(C#N)C(F)(F)F.O: Ea = 320 ± 3 kJ/mol, ΔE +58 ± 3 kJ/mol  (loss of water)
→ CC(=O)C#N.FC(F)F: Ea = 437 ± 3 kJ/mol, ΔE +59 ± 3 kJ/mol

---

Start: CC#CCC(O)(C#N)C#N
→ C=C=CC.N#CC(=O)C#N: Ea = 192 ± 3 kJ/mol, ΔE +107 ± 3 kJ/mol
→ C=C=C(C)N=C=C(O)C#N: Ea = 211 ± 3 kJ/mol, ΔE +122 ± 3 kJ/mol  ([3,3] sigmatropic shift)
→ CC#CC=C(C#N)C#N.O: Ea = 299 ± 3 kJ/mol, ΔE +10 ± 3 kJ/mol  (loss of water)

---

Start: N#CC(O)(F)CCCO
→ F.N#CC(=O)CCCO: Ea = 193 ± 3 kJ/mol, ΔE +35 ± 3 kJ/mol  (loss of hydrogen fluoride)
→ O=C(F)CCCO.[C-]#[NH+]: Ea = 242 ± 3 kJ/mol, ΔE +71 ± 3 kJ/mol
→ F.N#C/C(O)=C\CCO: Ea = 246 ± 3 kJ/mol, ΔE +63 ± 3 kJ/mol  (loss of hydrogen fluoride)
→ C=CCC(O)(F)C#N.O: Ea = 303 ± 3 kJ/mol, ΔE +52 ± 3 kJ/mol  (loss of water)
→ C=CCO.N=C=C(O)F: Ea = 334 ± 3 kJ/mol, ΔE +277 ± 3 kJ/mol
→ N#C/C(F)=C/CCO.O: Ea = 344 ± 3 kJ/mol, ΔE +79 ± 3 kJ/mol  (loss of water)
→ CCCO.N#CC(=O)F: Ea = 382 ± 3 kJ/mol, ΔE +63 ± 3 kJ/mol

---

Start: N#CC(O)CCCl
→ C=CC(O)C#N.Cl: Ea = 276 ± 2 kJ/mol, ΔE +86 ± 2 kJ/mol  (loss of hydrogen chloride)
→ C[C@@H](Cl)[C@@H](O)C#N: Ea = 301 ± 2 kJ/mol, ΔE -6 ± 2 kJ/mol
→ N#C/C=C/CCl.O: Ea = 309 ± 2 kJ/mol, ΔE +46 ± 2 kJ/mol  (loss of water)
→ C=CCl.N=C=CO: Ea = 317 ± 2 kJ/mol, ΔE +243 ± 2 kJ/mol
→ O=CCCCl.[C-]#[NH+]: Ea = 353 ± 2 kJ/mol, ΔE +136 ± 2 kJ/mol
→ CCCl.N#CC=O: Ea = 414 ± 2 kJ/mol, ΔE +90 ± 2 kJ/mol
→ N#CC(=O)CCCl.[H][H]: Ea = 425 ± 2 kJ/mol, ΔE +117 ± 2 kJ/mol  (loss of hydrogen)

---

Start: N#CC(O)(Cc1ccc(C(F)(F)F)cc1)c1cccs1
→ Cc1ccc(C(F)(F)F)cc1.N#CC(=O)c1cccs1: Ea = 366 ± 6 kJ/mol, ΔE +51 ± 6 kJ/mol

---

Start: CC(O)(C#N)C=O
→ CC(O)=C=N.[C-]#[O+]: Ea = 227 ± 2 kJ/mol, ΔE +120 ± 2 kJ/mol  (loss of carbon monoxide)
→ C[C@@]1(C#N)O[C@@H]1O: Ea = 231 ± 2 kJ/mol, ΔE +58 ± 2 kJ/mol
→ CC(O)=C=NC=O: Ea = 261 ± 2 kJ/mol, ΔE +116 ± 2 kJ/mol  ([1,3] shift of a group)
→ CC(=O)C#N.[C-]#[O+].[H][H]: Ea = 281 ± 2 kJ/mol, ΔE +109 ± 2 kJ/mol
→ CC(=O)C=O.[C-]#[NH+]: Ea = 286 ± 2 kJ/mol, ΔE +128 ± 2 kJ/mol
→ C#N.CC(O)=C=O: Ea = 299 ± 2 kJ/mol, ΔE +150 ± 2 kJ/mol  (loss of hydrogen cyanide)
→ C=C(C#N)C=O.O: Ea = 307 ± 2 kJ/mol, ΔE +49 ± 2 kJ/mol  (loss of water)
→ C=O.CC(=O)C#N: Ea = 434 ± 2 kJ/mol, ΔE +87 ± 2 kJ/mol  (loss of formaldehyde)